Calculated barriers (gas phase, no zero-point energy; closed-shell steps only)

**CC(N)C1=C=C(Cl)CCC1**
→ C[C@@H]1N[C@]12C=C(Cl)CCC2: barrier 32.3 ± 0.7 kcal/mol
→ C[C@@H]1N[C@@]12C=C(Cl)CCC2: barrier 34.5 ± 2.1 kcal/mol
→ C=C.C=C(C#CCl)C(C)N: barrier 56.0 ± 0.7 kcal/mol  (retro-[4+2] cycloaddition)
→ C=CCC(Cl)=C=CC(C)N: barrier 58.3 ± 0.8 kcal/mol


**C=CCC(C)N(C)C=C**
→ C=CN1CCCCC1C: barrier 98.4 ± 0.8 kcal/mol
→ C=CN(C)C1CCCC1: barrier 105.5 ± 0.6 kcal/mol


**CC[C@@H](O)C[C@H](S)Cl**
→ CCC(O)CC=S.Cl: barrier 33.8 ± 0.6 kcal/mol  (loss of hydrogen chloride)
→ CCC(O)/C=C/S.Cl: barrier 47.4 ± 0.6 kcal/mol  (loss of hydrogen chloride)
→ CC/C=C/C(S)Cl.O: barrier 69.4 ± 0.6 kcal/mol  (loss of water)
→ C/C=C/CC(S)Cl.O: barrier 70.7 ± 0.6 kcal/mol  (loss of water)
→ CC[C@@H](O)[C@H](S)CCl: barrier 74.3 ± 0.6 kcal/mol
→ CC.O=CCC(S)Cl: barrier 92.0 ± 0.6 kcal/mol  (loss of ethane)


**COC(C)OC(=O)OCN**
→ C=N.COC(C)OC(=O)O: barrier 38.1 ± 0.7 kcal/mol
→ C=COC.NCOC(=O)O: barrier 40.6 ± 0.7 kcal/mol
→ C=O.COC(C)OC(N)=O: barrier 49.4 ± 0.7 kcal/mol  (loss of formaldehyde)
→ COC(C)OC=O.NC=O: barrier 75.5 ± 0.7 kcal/mol
→ CC=O.COC(=O)OCN: barrier 86.9 ± 0.7 kcal/mol  (loss of acetaldehyde)
→ CC1OCC(=O)O1.NCO: barrier 91.6 ± 0.7 kcal/mol
→ CC(O)OCC(=O)OCN: barrier 102.8 ± 0.7 kcal/mol


**C#CCC(C=C)N/C=C/CCl**
→ C=C=CC/C=C/N/C=C/CCl: barrier 38.1 ± 0.8 kcal/mol  ([3,3] sigmatropic shift)
→ C#CC[C-](C=C)/[NH+]=C\CCCl: barrier 50.3 ± 0.8 kcal/mol  ([1,4] hydrogen shift)
→ C=C/C=N/C=C/CCl.C=C=C: barrier 50.9 ± 0.8 kcal/mol
→ ClC/C=C/NC1=CCC=CC1: barrier 71.9 ± 0.8 kcal/mol


**C[Si@@H]1C=C[C@H](CBr)C(=O)[Si@H]1O**
→ C[Si@@H]1C=C[C@H](CBr)[C@@H](O)[Si]1=O: barrier 51.5 ± 0.8 kcal/mol
→ C[Si@@]12C=C[C@H](CBr)[C@@H]1O[Si@H]2O: barrier 61.6 ± 0.8 kcal/mol